Calculated relative energies of isomers, eV (gas phase, electronic energies; best shapes found; machine-learned potential, ±0.03 eV)

| isomer | energy |
|---|---|
| CN/N=C(\C=S)C(C)C | 0.00 |
| C/N=N/C(=C/S)C(C)C | 0.29 |
| C/N=N/C(C=S)C(C)C | 0.39 |
| CC(C)[C@H]1N=[N+](C)[C@@H]1[S-] | 1.40 |

| isomer | energy |
|---|---|
| c1cc2c(cn1)PSCO2 | 0.00 |
| C=CC1=C(C#N)PSCO1 | 0.92 |
| C1=NC2=CPSCOC2=C1 | 1.22 |
| C1=NCC=C2OCSPC=12 | 3.09 |
| C1OC2=C(PS1)C1=NC1C2 | 3.13 |